Addition, calculated (gas phase, electronic energies; relative to separate molecules; closed-shell steps only; ±0.04 eV)

barrier, reaction energy in eV
- C=P(C)(C)C.COCCC(=O)N=[N+]=[N-] → COCC/C([O-])=N/N=N\C[P+](C)(C)C: 0.24, -0.78
- CC(O)PN.S=C1NOCO1 → C[C@@H](O[C@]1(S)NOCO1)PN: 1.62, -0.11
- O=C1CC=C1Br.OC1CN=C1S → O=C1C[C@@H](SC2=NC[C@H]2O)[C@@H]1Br: 1.99, -1.10
- N#CCC(=O)N=[N+]=[N-].S → N#CCC(=O)N(S)N=N: 2.07, 0.12
- COCC(=O)N=[N+]=[N-].[SiH4] → COC/C([O-])=N/[N+](=N)[SiH3]: 2.26, -0.39
- C=P.[N-]=[N+]=NC(=O)COc1ccccc1 → N=[N+](C=P)/N=C(\[O-])COc1ccccc1: 2.45, 0.16